Easiest computed reactions found for NCc1ccc(N)cc1, by partner (electronic energies, gas phase; relative to separate molecules; ±0.9 kcal/mol)

barrier and reaction energy in kcal/mol
cyclopentadiene → NCC1=C[C@H]2C(N)=C[C@@H]1[C@@H]1CC=C[C@@H]12   31.1   0.8
ozone → NC[C@]12C=CC(N)=C[C@H]1OOO2   9.1   -27.7
hydrogen bromide → NCC1=CC=C(N)CC1Br   26.9   7.6
formonitrile oxide → NC[C@]12C=CC(N)=C[C@H]1ON=C2   20.0   -13.7
1,3-butadiene → NCC1=CC=C(N)[C@H]2CC=CC[C@@H]12   38.2   -11.9
methyl azide → CN1N=N[C@H]2C=C(N)C=C[C@]21CN   32.0   2.6